Calculated relative energies of isomers, kcal/mol (gas phase, no zero-point energy; best shapes found; from a machine-learned potential, ±0.6 kcal/mol)

| isomer | energy |
|---|---|
| CP(C)CC(=O)OO | 0.0 |
| C=C(OO)OP(C)C | 22.3 |
| CP1CC(O)(OO)C1 | 23.4 |
| CP(C)/C=C(\O)OO | 25.2 |

---

| isomer | energy |
|---|---|
| CC1=C(C=O)C(N)=NC1 | 0.0 |
| C=C1CNC(N)=C1C=O | 4.6 |
| C=C1CNC(=N)/C1=C\O | 8.4 |
| N=C(N)C(C=O)=C1CC1 | 36.9 |
| C=C1CN=C([NH3+])/C1=C\[O-] | 39.3 |
| C=C1CN=C([NH3+])/C1=C/[O-] | 51.1 |

---

| isomer | energy |
|---|---|
| CN1CNP1F | 0.0 |
| CP(F)N1CN1 | 35.1 |
| C[PH]1(F)N2CN21 | 50.4 |

---

| isomer | energy |
|---|---|
| Cc1ccc(C(C)C=O)cc1 | 0.0 |
| C/C(=C\O)c1ccc(C)cc1 | 6.0 |
| CC1=CC/C(=C(/C)C=O)C=C1 | 25.9 |